[R]C=CC#N with acetylium (addition): computed barriers against R (electronic energies, gas phase; relative to the pair in contact; lowest routes found; ±2 kJ/mol)

R = acetyl: CC#[O+].CC(=O)/C=C/C#N → CC(=O)C=C=C=NC(C)=[OH+]

| R | barrier (kJ/mol) | reaction energy (kJ/mol) |
|---|---|---|
| acetyl | 212 | 102 |
| hydroxy | 176 | 73 |
| fluoro | 201 | 108 |
| 2-oxopropyl | 157 | 75 |
| H | 196 | 105 |
| mercapto | 168 | 77 |